Calculated barriers (gas phase, electronic energies; closed-shell steps only)

**CSSCc1ccc(C(F)(F)F)cc1**
* CS.FC(F)(F)c1ccc(C=S)cc1, barrier 2.90 ± 0.04 eV  (loss of methanethiol)
* C=S.FC(F)(F)c1ccc(CS)cc1, barrier 3.19 ± 0.04 eV
* FC(F)(F)C1=CCC2=CC1CSSC2, barrier 4.05 ± 0.04 eV
* CSSC[C@@]12[C@H]3[C@@H]1C(C(F)(F)F)=C[C@H]32, barrier 4.58 ± 0.04 eV
* CSSCC1=C=CC(C(F)(F)F)=CC1, barrier 4.89 ± 0.04 eV  ([1,5] hydrogen shift)


**CSSC[Si](C)(C)C**
* C=S.CS[Si](C)(C)C, barrier 2.25 ± 0.03 eV
* CS.C[Si](C)(C)C=S, barrier 2.86 ± 0.02 eV  (loss of methanethiol)
* C=S.C[Si](C)(C)CS, barrier 3.05 ± 0.03 eV
* CS(=S)C[Si](C)(C)C, barrier 3.12 ± 0.09 eV  ([1,2] shift of a group)
* CC[Si](C)(C)SSC, barrier 3.32 ± 0.03 eV